Calculated reactions, lowest barriers found (gas phase, electronic energies; reactants and products apart)

**C=CO.Cc1ccccc1**

| product | barrier (eV) | reaction energy (eV) | kind |
|---|---|---|---|
| CC1=CC=CCC1CC=O | 1.94 ± 0.02 | 0.05 ± 0.02 | addition |
| CC1(CC=O)C=CC=CC1 | 1.95 ± 0.02 | 0.16 ± 0.02 | addition |
| CC1=CCC(CC=O)C=C1 | 2.02 ± 0.02 | 0.10 ± 0.02 | addition |
| CC1(/C=C\O)C=CCC=C1 | 2.74 ± 0.02 | 0.65 ± 0.02 | addition |
| CC1=CCC=CC1/C=C\O | 2.75 ± 0.02 | 0.47 ± 0.02 | addition |

**C=CO.Fc1ccccc1**

| product | barrier (eV) | reaction energy (eV) | kind |
|---|---|---|---|
| O[C@H]1C[C@@]2(F)C=C[C@@H]1C=C2 | 1.65 ± 0.03 | 0.08 ± 0.03 | [4+2] cycloaddition |
| O=CCC1C=C(F)C=CC1 | 1.98 ± 0.03 | 0.11 ± 0.03 | addition |
| O=CCC1CC=CC=C1F | 1.98 ± 0.03 | 0.11 ± 0.03 | addition |
| O=CCC1C=CC(F)=CC1 | 2.03 ± 0.03 | 0.11 ± 0.03 | addition |
| O=CCC1(F)C=CC=CC1 | 2.07 ± 0.03 | 0.04 ± 0.03 | addition |
| O=CC[C@H]1C=CC=C[C@@H]1F | 2.29 ± 0.03 | 0.14 ± 0.03 | addition |
| O=CCC1(F)C=CCC=C1 | 2.60 ± 0.04 | 0.08 ± 0.03 | addition |
| C=COC1(F)C=CCC=C1 | 2.86 ± 0.03 | 0.60 ± 0.03 | addition |

**C=CO.Sc1ccccc1**

| product | barrier (eV) | reaction energy (eV) | kind |
|---|---|---|---|
| C[C@H](O)[C@@H]1C=CC=CC1=S | 1.00 ± 0.03 | -0.05 ± 0.03 | addition |
| C[C@H](O)[C@H]1C=CC=CC1=S | 1.09 ± 0.03 | -0.08 ± 0.03 | addition |
| O[C@H]1C[C@H]2C=C[C@@H]1C(S)=C2 | 1.66 ± 0.03 | 0.10 ± 0.03 | [4+2] cycloaddition |
| O[C@H]1C[C@@]2(S)C=C[C@@H]1C=C2 | 1.69 ± 0.03 | 0.16 ± 0.03 | [4+2] cycloaddition |
| O=CCC1CC=CC=C1S | 1.93 ± 0.03 | 0.00 ± 0.03 | addition |
| C=C(O)C1C=CCC(S)=C1 | 2.68 ± 0.03 | 0.34 ± 0.03 | addition |
| C=C(O)C1(S)C=CCC=C1 | 2.76 ± 0.03 | 0.37 ± 0.03 | addition |

**C=CO.CCc1ccccc1**

| product | barrier (eV) | reaction energy (eV) | kind |
|---|---|---|---|
| CC[C@@]12C=C[C@@H](C=C1)C[C@H]2O | 1.72 ± 0.02 | 0.15 ± 0.02 | [4+2] cycloaddition |
| CCC1=CC=CCC1CC=O | 1.96 ± 0.02 | 0.06 ± 0.02 | addition |
| CCC1=CCC(CC=O)C=C1 | 1.99 ± 0.02 | 0.12 ± 0.02 | addition |
| CCC1=CC(CC=O)CC=C1 | 1.99 ± 0.02 | 0.13 ± 0.02 | addition |
| CC[C@H]1C=CC=C[C@@H]1CC=O | 2.03 ± 0.02 | 0.19 ± 0.02 | addition |
| C/C=C1\C=CC=CC1CCO | 2.22 ± 0.02 | 0.41 ± 0.02 | addition |

**C=CO.O=C(O)Cc1ccccc1**

| product | barrier (eV) | reaction energy (eV) | kind |
|---|---|---|---|
| CC(O)OC(=O)Cc1ccccc1 | 1.02 ± 0.02 | -0.91 ± 0.02 | addition |
| O=CC[C@H]1C=CC=C[C@@H]1CC(=O)O | 2.01 ± 0.02 | 0.13 ± 0.02 | addition |
| O=CCC1C=C(CC(=O)O)C=CC1 | 2.02 ± 0.02 | 0.08 ± 0.02 | addition |
| O=C(O)CC1=CCC=CC1/C=C\O | 2.71 ± 0.02 | 0.47 ± 0.02 | addition |
| O=CCOC(O)Cc1ccccc1 | 2.88 ± 0.02 | 0.29 ± 0.02 | addition |

**O.O=Cc1ccccc1**

| product | barrier (eV) | reaction energy (eV) | kind |
|---|---|---|---|
| OC(O)c1ccccc1 | 1.66 ± 0.02 | -0.28 ± 0.02 | addition |
| O/C=C1/C=CC=CC1O | 1.81 ± 0.02 | 0.99 ± 0.02 | addition |
| O=CC1=CCC(O)C=C1 | 2.97 ± 0.02 | 0.87 ± 0.02 | addition |
| O=CC1=CC=CCC1O | 3.02 ± 0.02 | 0.81 ± 0.02 | addition |
| O=CO.c1ccccc1 | 3.02 ± 0.02 | -0.23 ± 0.02 |  |
| O=C[C@H]1C=CC=C[C@@H]1O | 3.02 ± 0.02 | 1.08 ± 0.02 | addition |
| O=C[C@@H]1C=C[C@@H](O)C=C1 | 3.08 ± 0.02 | 1.16 ± 0.02 | addition |
| O=CC1=CC=CC(O)C1 | 3.13 ± 0.02 | 0.84 ± 0.02 | addition |
| O=CC1=CC(O)CC=C1 | 3.16 ± 0.02 | 0.90 ± 0.02 | addition |
| O=CC1(O)C=CC=CC1 | 3.23 ± 0.02 | 0.99 ± 0.02 | addition |
| O=CC1(O)C=CCC=C1 | 3.43 ± 0.02 | 1.00 ± 0.02 | addition |